Calculated relative energies of isomers, kJ/mol (electronic energies, gas phase; best shapes found; machine-learned potential)

isomer,energy
CC#CC1CNC(=N)/C1=N\C,0
C=NC1=C(N)NCC1C#CC,10 ± 3
C=N[C@@]12C(=N)NC[C@@H]1/C2=C\C,18 ± 3
C/C=C1\C2CN1C(=N)/C2=N\C,77 ± 3
C=C=C1[C@@H]2CNC(=N)[C@]12NC,87 ± 3

isomer,energy
CBC(C)(CC)CC,0
BCC(C)(CC)CC,37 ± 2
BC(C)C(C)(C)CC,41 ± 2

isomer,energy
C[C@@H]1N=CS[C@@H]1O,0
C/C=N/CSC=O,41 ± 2
C=NC(C)OC=S,90 ± 2

isomer,energy
COC1=CC=C(C)CC1,0
COC1C=C=C(C)CC1,196 ± 2
COC12CCC(C)=C1C2,234 ± 2